Loss of hydrogen bromide, calculated (gas phase, electronic energies; products apart, ions in contact; closed-shell steps only)

barrier, reaction energy in kcal/mol
- C/C(Cl)=N\C(C)(Br)CN → Br.C=C(Cl)/N=C(/C)CN: 35.6 ± 0.6, 22.9 ± 0.7
- C=NCC(=C)/C=C(/O)Br → Br.C=NCC(=C)C=C=O: 41.9 ± 0.7, 7.5 ± 0.7
- CC(C)([OH2+])Br → Br.CC(C)=[OH+]: 24.9 ± 0.4, -10.0 ± 0.4
- C[C@H]1C=CC[C@H](Br)O1 → Br.CC1C=CC=CO1: 34.3 ± 0.6, 18.7 ± 0.6
- C=C(CO)C(C)(C)Br → Br.C=C(C)C(=C)CO: 44.5 ± 0.6, 18.7 ± 0.6
- N#CCCC(=S)Br → Br.N#CCC=C=S: 45.8 ± 0.5, 24.8 ± 0.5
- C[C@H]1O[C@@]1(C)Br → Br.C=C1OC1C: 46.1 ± 0.4, 29.6 ± 0.5
- CC#C/C(Br)=C/C(C)SC → Br.C=C=C=C=CC(C)SC: 70.0 ± 0.8, 38.4 ± 0.8
- CC[C@H](C)[C@@H](O)C(=O)Br → Br.CC[C@H](C)[C@H]1OC1=O: 46.2 ± 0.7, 31.1 ± 0.7
- CC[C@H](C)[C@@H](O)C(=O)Br → Br.CCC(C)C(O)=C=O: 40.6 ± 0.6, 39.2 ± 0.6
- NCC1(Br)OCCO1 → Br.NC=C1OCCO1: 28.0 ± 0.6, 26.4 ± 0.6
- C/C=C\C(Br)SS → Br.C=C/C=C/SS: 33.5 ± 0.5, 16.9 ± 0.5